Computed activation energies (gas phase, electronic energies; relative to separate molecules; closed-shell steps only)

From C/C=C1/COC1(C)N
1. C/C=C(/CO)C(C)=N; barrier 1.81 ± 0.02 eV
From CC[C@@]1(NP)C[C@H](F)C1
1. CC/C(CC(C)F)=[NH+]\[PH-]; barrier 2.55 ± 0.03 eV
2. CCC1(NP)C=CC1.F; barrier 2.90 ± 0.03 eV
3. CCC1=CC(F)C1.NP; barrier 3.16 ± 0.03 eV
4. CC/C(CC(C)F)=N\P; barrier 3.19 ± 0.09 eV
5. CC/C(CC(C)F)=N/P; barrier 3.85 ± 0.03 eV
6. CC.FC1CC(=NP)C1; barrier 4.50 ± 0.03 eV
From C#CN1C2=CC21.CC(N)N1CC1
1. C#CN1C=C[C@H]1N[C@H](C)N1CC1; barrier 0.67 ± 0.04 eV
From O=NC1(CS)NS1
1. O=N/C(CS)=[NH+]\[S-]; barrier 1.08 ± 0.09 eV
2. [O-][NH+]1SCC12NS2; barrier 1.23 ± 0.02 eV
3. SCC1=NOSN1; barrier 1.38 ± 0.09 eV
4. N=C(CS)SN=O; barrier 1.59 ± 0.09 eV
From C=C(C)[C@](F)([C@H](O)F)[Si@@H](O)Br
1. CC(C)=C(F)[SiH](O)Br.O=CF; barrier 1.64 ± 0.04 eV
2. C=C(C)[C@@H]([C@H](O)F)[Si@@](O)(F)Br; barrier 1.79 ± 0.03 eV
3. CC(C)=C(F)C(O)F.O=[SiH]Br; barrier 1.92 ± 0.04 eV
4. C=C(C)[C@](F)(C=O)[Si@@H](O)Br.F; barrier 2.14 ± 0.03 eV
From CC(Cl)C/N=C\CO
1. C=CC/N=C\CO.Cl; barrier 2.60 ± 0.02 eV
2. C=C(C)Cl.N=CCO; barrier 2.95 ± 0.02 eV
3. C=C/N=C/C(C)Cl.O; barrier 2.98 ± 0.02 eV
4. C=C=NCC(C)Cl.O; barrier 3.65 ± 0.02 eV
From CC#CC(=O)C(C)(O)OCO
1. CC(=O)OCO.CC=C=C=O; barrier 2.01 ± 0.02 eV
2. CC#CC(=O)C(C)=O.OCO; barrier 2.11 ± 0.02 eV
3. C=C=C=C(O)C(C)(O)OCO; barrier 2.74 ± 0.02 eV
4. C=C(O)OCO.CC=C=C=O; barrier 2.74 ± 0.02 eV
5. C/C=C1/OC(C)(OCO)C1=O; barrier 3.17 ± 0.02 eV
6. CC1=CC(=O)C(C)(O)OCO1; barrier 3.33 ± 0.02 eV
From C/C=C/C1(C)CN1O
1. CC/C=C(/C)CN=O; barrier 1.19 ± 0.02 eV
2. CC/C=C(\C)CN=O; barrier 2.00 ± 0.02 eV
3. C=C(/C=C/C)CNO; barrier 2.19 ± 0.03 eV